Calculated reaction path (gas phase, electronic energies; ±0.02 eV)

C#C/N=C(\C)CC → C=C=NC(=C)CC ([1,5] hydrogen shift)

16
reactant, positions in Å
C -0.67 -3.45 -0.30
C -0.83 -2.25 -0.36
N -1.08 -0.94 -0.51
C -0.38 -0.09 0.16
C 0.70 -0.48 1.12
C -0.66 1.37 -0.06
C 0.49 2.04 -0.82
H -0.54 -4.50 -0.25
H 0.28 -1.07 1.93
H 1.20 0.39 1.54
H 1.44 -1.11 0.62
H -0.79 1.85 0.91
H -1.59 1.46 -0.62
H 0.61 1.58 -1.79
H 0.28 3.10 -0.96
H 1.43 1.96 -0.28

16
transition state, 2.15 eV above the reactant
C -0.10 -2.84 -0.18
C -1.08 -2.07 -0.45
N -1.36 -0.81 -0.55
C -0.57 -0.05 0.24
C 0.45 -0.60 1.04
C -0.66 1.43 -0.01
C 0.58 1.96 -0.73
H 0.14 -3.84 0.12
H 0.20 -1.37 1.76
H 1.23 0.08 1.36
H 0.71 -1.83 0.13
H -0.79 1.95 0.93
H -1.54 1.60 -0.62
H 0.73 1.45 -1.67
H 0.47 3.02 -0.93
H 1.48 1.82 -0.12

16
product, -0.26 eV relative to the reactant
C 0.46 -2.98 -0.73
C -0.17 -1.85 -0.50
N -0.81 -0.82 -0.35
C -0.50 0.15 0.64
C -0.24 -0.19 1.90
C -0.57 1.56 0.13
C 0.45 1.84 -0.97
H 0.19 -3.87 -0.18
H -0.22 -1.22 2.21
H -0.06 0.57 2.65
H 1.25 -3.02 -1.47
H -0.43 2.24 0.97
H -1.58 1.72 -0.26
H 0.29 1.18 -1.82
H 0.36 2.86 -1.32
H 1.46 1.68 -0.60

Bond lengths, start to saddle to product (Å; atoms in order): C5–H11 1.09, 1.55, 4.65; C1–H11 3.28, 1.33, 1.08